Calculated reactions, lowest barriers found (electronic energies, gas phase; products apart; closed-shell steps only; from a machine-learned potential)

{
 "reactant": "CC(C)(C=S)OC(=O)Cl",
 "reactions_kcal_mol": [
  {
   "product": "C=C(C)C=S.O=C(O)Cl",
   "barrier": 40.4,
   "reaction_energy": 10.7,
   "error": 0.6
  }
 ]
}
{
 "reactant": "C/C(O)=C\\O[SiH](C)C",
 "reactions_kcal_mol": [
  {
   "product": "CC(=O)CO[SiH](C)C",
   "barrier": 58.2,
   "reaction_energy": -10.2,
   "error": 0.6,
   "type": "[1,3] hydrogen shift"
  },
  {
   "product": "C[Si@@H]1C[C@](C)(O)CO1",
   "barrier": 72.1,
   "reaction_energy": -12.2,
   "error": 2.1
  },
  {
   "product": "C=C(O)C=O.C[SiH2]C",
   "barrier": 78.2,
   "reaction_energy": 40.2,
   "error": 0.6
  },
  {
   "product": "C=C=CO[SiH](C)C.O",
   "barrier": 84.4,
   "reaction_energy": 31.5,
   "error": 0.6,
   "type": "loss of water"
  },
  {
   "product": "C/C(O)=C\\[Si](C)(C)O",
   "barrier": 102.9,
   "reaction_energy": -24.8,
   "error": 2.1
  }
 ]
}